Loss of formaldehyde, calculated (gas phase, no zero-point energy; closed-shell steps only; machine-learned potential)

barrier in kcal/mol
C#CN(S)OCSC → C=O.CSC=C=NS: 25.5 ± 0.6
C/C=C/C(OC)C(=O)C=S → C=O.CC/C=C/C(=O)C=S: 45.5 ± 0.7
COC/[O+]=C1/C=C(c2ccc(Cl)cc2)C(=O)O1 → C/[O+]=C1/C=C(c2ccc(Cl)cc2)C(=O)O1.C=O: 59.8 ± 1.2
O=CCC(O)c1ccccc1 → C=C(O)c1ccccc1.C=O: 69.3 ± 0.5
CC(C)(F)C1CO1 → C/C=C(/C)F.C=O: 84.1 ± 0.5
COCCCO → C=O.CCCO: 89.7 ± 2.0
OCC1C=CCN=C1 → C1=CCN=CC1.C=O: 91.1 ± 0.6
Cc1ccc(CCO)cc1 → C=O.Cc1ccc(C)cc1: 92.8 ± 0.4
CC(=O)NCCO → C=O.CNC(C)=O: 96.0 ± 0.5
OCCC(F)(F)F → C=O.CC(F)(F)F: 97.1 ± 0.5